Loss of carbon dioxide: 13 computed examples (electronic energies, gas phase; products apart; closed-shell steps only; ±0.03 eV)

barrier, reaction energy in eV
- CC(C)(C)C(NF)C(=O)O → CC(C)(C)CNF.O=C=O: 3.49, -0.27
- NCNC(C(=O)O)C(=O)O → NCNC=C(O)O.O=C=O: 1.59, 0.67
- CC#CC(NN(C)C)C(=O)O → CC#CCNN(C)C.O=C=O: 3.29, -0.20
- N#CCC(N)C(=O)O → N#CCCN.O=C=O: 3.39, -0.24
- CC(C)(C)N[C@@H](C(=O)O)[C@@H]1CO1 → CC(C)(C)NCC1CO1.O=C=O: 3.70, -0.25
- C[Si](C)(C)C(N)C(=O)O → C[Si](C)(C)CN.O=C=O: 2.95, 0.00
- O=C(O)C(NS)c1ccncc1 → O=C=O.SN/C=C1\C=CN=CC1: 2.56, 0.85
- N#CCNC(CF)C(=O)O → N#CCNCCF.O=C=O: 3.38, -0.26
- NC(=O)N[C@@H](C(=O)O)[C@H]1CO1 → NC(=O)NCC1CO1.O=C=O: 3.48, -0.24
- C=CCNC(C(=O)O)C(F)F → C=CCNCC(F)F.O=C=O: 3.28, -0.37
- O=CC(Nc1ccc(F)cc1)C(=O)O → O/C=C/Nc1ccc(F)cc1.O=C=O: 1.06, 0.18
- Cc1ccc(C(NS)C(=O)O)cc1 → Cc1ccc(CNS)cc1.O=C=O: 3.41, -0.27
- O=C(O)C(NC(F)F)c1ccccc1 → FC(F)NCc1ccccc1.O=C=O: 3.48, -0.28